Isomers by computed energy, kcal/mol (electronic energies, gas phase; best shapes found; machine-learned potential)

isomer,energy
NN1CCC/C1=C\O,0.0
C=C(C=O)N(N)CC,4.5 ± 0.6
C=C1C(O)NN1CC,15.5 ± 0.6

isomer,energy
C=NC1(C(C)C)CCS1,0.0
C/N=C(/C(C)C)C1CS1,2.9 ± 0.6
C=N/C(=C/CS)C(C)C,5.1 ± 0.6
C=N[C@@H](C(C)C)[C@@H]1CS1,5.9 ± 0.6

isomer,energy
C=C1C[C@@H](C(C)=O)C[C@H]1N,0.0
C=C(C)C1(N)CC=C(C)O1,6.4 ± 0.7
C=C(C)C(N)/C=C\C(C)=O,14.8 ± 0.7
C=C(C)/C(N)=C\C=C(\C)O,15.3 ± 0.7
C=C(C)[C@@H]1C[C@H]2O[C@@]2(C)N1,19.3 ± 0.7

isomer,energy
O=C=CCCC=O,0.0
O=C1[C@@H]2CC[C@H]1O2,12.1 ± 0.3
O=C[C@@]12CC[C@@H]1O2,26.0 ± 0.3

isomer,energy
C[C@H]1[C@H](O)CC(=O)[C@@]1(C)Cl,0.0
CC(=O)[C@@](C)(Cl)[C@@H](C)C=O,8.2 ± 0.7
C=C1O[C@@H](O)[C@H](C)[C@]1(C)Cl,11.5 ± 0.7
C=C1O[C@H](O)[C@H](C)[C@]1(C)Cl,12.9 ± 0.7
C=C(O)[C@@](C)(Cl)[C@@H](C)C=O,20.6 ± 0.7

isomer,energy
C[C@@]1(N)NC(N)=C[C@H]1N,0.0
C[C@]1(N)[C@H](N)[C@H]1C(=N)N,11.3 ± 0.6
C[C@@]1(N)[NH2+]C([NH-])=C[C@H]1N,31.7 ± 0.6

isomer,energy
CC(=O)CN(C)/C=C/c1ccc(F)cc1,0.0
CN(/C=C/c1ccc(F)cc1)CCC=O,6.1 ± 1.1
CN(/C=C/CO)/C=C/c1ccc(F)cc1,13.2 ± 1.1
CN(/C=C/c1ccc(F)cc1)CC1CO1,28.5 ± 1.1

isomer,energy
CCC(C)c1onc(N)c1C,0.0
CC[C@@H](C)C#C[C@](C)(N)N=O,64.6 ± 0.8
CC[C@H]1C/C1=C/[C@](C)(N)N=O,69.4 ± 0.8
CC[C@@H](C)/C=C1/N[C@]1(C)N=O,70.9 ± 0.8
CC[C@@H](C)C#C[C@@]1(N)CN1O,75.8 ± 0.8

isomer,energy
CN(/C=C/S(C)=O)C[SiH2]O,0.0
CN(/C=C/S(C)(=O)=O)C[SiH3],24.4 ± 0.7
CN1CC=S(C)(=O)O[SiH2]C1,25.8 ± 0.7
[CH2-]/[N+](C)=C\C([SiH3])S(C)(=O)=O,50.8 ± 0.7

isomer,energy
CCC1OCCN1C,0.0
COC1CCCN1C,3.4 ± 0.6
C=CN(C)CCOC,21.1 ± 0.6
CO[C@@H]1CN(C)[C@@H]1C,23.6 ± 0.6
[CH2-]/[N+](C)=C\CCOC,48.8 ± 0.6